Easiest reactions found, calculated (gas phase, electronic energies; reactants and products apart; closed-shell steps only)

reactant: CC1CSC1=O.NC(N=O)NS
product: C[C@@H](CS)C(=O)N[C@H](N=O)NS
barrier: 1.33 ± 0.04 eV
reaction energy: -0.86 ± 0.04 eV

reactant: CC1CSC1=O.NC(N=O)NS
product: C[C@@H](CS)C(=O)SN[C@H](N)N=O
barrier: 1.64 ± 0.04 eV
reaction energy: -0.67 ± 0.04 eV

reactant: CC1CSC1=O.NC(N=O)NS
product: C[C@@H](C=O)CSN1OSN[C@H]1N
barrier: 2.19 ± 0.10 eV
reaction energy: -0.18 ± 0.04 eV

---

reactant: CC1=C(N)[C@@](C)(N)[C@@H](C)C1
product: CC1=C(N)[C-](C)[NH2+]C(C)C1
barrier: 3.42 ± 0.09 eV
reaction energy: 2.43 ± 0.03 eV

---

reactant: C=C([C@H](C)Cl)[C@@H](F)CBr
product: C=CC(=C)C(F)CBr.Cl
barrier: 2.27 ± 0.03 eV
reaction energy: 0.74 ± 0.03 eV

reactant: C=C([C@H](C)Cl)[C@@H](F)CBr
product: C=C(/C=C\Br)C(C)Cl.F
barrier: 2.67 ± 0.03 eV
reaction energy: 0.57 ± 0.03 eV

---

reactant: O=C=NC12CN1O2
product: C=NC(=O)N=C=O
barrier: 0.46 ± 0.09 eV
reaction energy: -3.47 ± 0.02 eV

reactant: O=C=NC12CN1O2
product: C=C(N=O)N=C=O
barrier: 1.10 ± 0.09 eV
reaction energy: -1.33 ± 0.02 eV

---

reactant: CCC1=C(C)CC1O
product: C=C(C)/C(=C/O)CC
barrier: 1.28 ± 0.01 eV
reaction energy: -0.35 ± 0.01 eV

reactant: CCC1=C(C)CC1O
product: CC/C=C(\C)CC=O
barrier: 3.23 ± 0.01 eV
reaction energy: -0.50 ± 0.01 eV

reactant: CCC1=C(C)CC1O
product: CCC(C=O)=C(C)C
barrier: 3.30 ± 0.01 eV
reaction energy: -0.72 ± 0.01 eV

reactant: CCC1=C(C)CC1O
product: CCC1=C2CC12C.O
barrier: 3.31 ± 0.02 eV
reaction energy: 2.50 ± 0.01 eV

reactant: CCC1=C(C)CC1O
product: C=C(C)C(C=O)CC
barrier: 3.44 ± 0.02 eV
reaction energy: -0.52 ± 0.01 eV

---

reactant: CC(C)(C[SiH2]O)N=S
product: CC1(C)C[N+]1([S-])[SiH2]O
barrier: 0.98 ± 0.09 eV
reaction energy: -0.30 ± 0.09 eV

reactant: CC(C)(C[SiH2]O)N=S
product: CC1(C)C[SiH](O)[NH+]1[S-]
barrier: 1.35 ± 0.09 eV
reaction energy: -1.19 ± 0.09 eV

reactant: CC(C)(C[SiH2]O)N=S
product: CC1(C)C[SiH2]OSN1
barrier: 1.89 ± 0.09 eV
reaction energy: -0.78 ± 0.09 eV

reactant: CC(C)(C[SiH2]O)N=S
product: CC1(C[SiH2]O)C[NH+]1[S-]
barrier: 2.10 ± 0.09 eV
reaction energy: 0.23 ± 0.09 eV

---

reactant: C=C1C[C@@H](OC)[C@@]12CO2
product: COC1CC(C)=C1C=O
barrier: 2.87 ± 0.02 eV
reaction energy: -1.07 ± 0.02 eV

reactant: C=C1C[C@@H](OC)[C@@]12CO2
product: CO/C=C/C(C)=C1\CO1
barrier: 3.64 ± 0.02 eV
reaction energy: -0.10 ± 0.02 eV

---

reactant: C=C(OC)C(C)C#N
product: C=C(OC)C1(C)C=N1
barrier: 3.44 ± 0.09 eV
reaction energy: 1.79 ± 0.02 eV

reactant: C=C(OC)C(C)C#N
product: C=C1OCC(=N)C1C
barrier: 4.29 ± 0.03 eV
reaction energy: 0.01 ± 0.02 eV

reactant: C=C(OC)C(C)C#N
product: COC1=CN[C]C1C
barrier: 4.30 ± 0.02 eV
reaction energy: 1.74 ± 0.02 eV